Isomers by computed energy, kJ/mol (gas phase, no zero-point energy; best shapes found)

| isomer | energy |
|---|---|
| CSC#CCC(=O)O | 0 |
| C[S+]=C=C/C=C(\[O-])O | 92 ± 3 |
| CSC1=C=CC(O)O1 | 197 ± 2 |

| isomer | energy |
|---|---|
| NC1(CO)CS1 | 0 |
| NC/C(S)=C\O | 0 |
| N/C=C(/S)CO | 14 ± 2 |
| NCC(=S)CO | 17 ± 2 |
| C=C(CN)SO | 62 ± 2 |
| OCC1(S)CN1 | 76 ± 2 |

| isomer | energy |
|---|---|
| NC(=O)n1cnc(=O)s1 | 0 |
| NC(=O)n1[c-][nH+]c(=O)s1 | 66 ± 3 |
| N=C(O)n1cnc(=O)s1 | 67 ± 3 |
| NC(=O)/N=C/N=C1/OS1 | 238 ± 3 |

| isomer | energy |
|---|---|
| CCS/C(F)=C\C=N\C | 0 |
| CCSC1(F)C/C1=N/C | 109 ± 3 |
| CCS/C(F)=C1\CN1C | 130 ± 3 |
| C=C([N-]C)/C(F)=[S+]/CC | 216 ± 9 |